Calculated reaction energies (gas phase, electronic energies; machine-learned potential, ±0.6 kcal/mol)

product, reaction energy (kcal/mol)

**C=C1COC(S)C1(C)C**
C=C(CO)C(C)(C)C=S	13
CC1(C)[C@@H]2OC[C@@]1(C)S2	6
C=C(CS)C(C)(C)C=O	2
C=C(COC=S)C(C)C	10
C=C(C)C(C)(C)C(=O)S	-12